Lowest calculated barriers found (electronic energies, gas phase; reactants and products apart; closed-shell steps only; machine-learned potential, ±2 kJ/mol)

# C=C(C)C=C=C(O)Cl
→ CC1=C/C(=C(\O)Cl)C1: reaction energy -32 kJ/mol, barrier 157 kJ/mol  (ring closure (ring of 4))
→ C=C(C)C=C=C=O.Cl: reaction energy +26 kJ/mol, barrier 160 kJ/mol  (loss of hydrogen chloride)
→ C=C(C)/C=C/C(=O)Cl: reaction energy -156 kJ/mol, barrier 181 kJ/mol  ([1,3] hydrogen shift)
→ C=C(C)/C=C\C(=O)Cl: reaction energy -130 kJ/mol, barrier 192 kJ/mol  ([1,3] hydrogen shift)
→ C/C(=C/C#CCl)CO: reaction energy +30 kJ/mol, barrier 304 kJ/mol  ([1,5] shift of a group)
# C=NC(O)NS.CNCN=O
→ CN(CN=O)CNC(O)NS: reaction energy -66 kJ/mol, barrier 155 kJ/mol  (addition)
→ CN/C=N\ON(C)C(O)NS: reaction energy -19 kJ/mol, barrier 184 kJ/mol  (addition)
# O=C1N=CCCC1F
→ C=CF.C=CN=C=O: reaction energy +119 kJ/mol, barrier 242 kJ/mol  (retro-[4+2] cycloaddition)
→ OC1=NC=CCC1F: reaction energy +5 kJ/mol, barrier 310 kJ/mol  ([1,5] hydrogen shift)
→ O=C=NCC/C=C\F: reaction energy +18 kJ/mol, barrier 330 kJ/mol
→ O=C=N/C=C\CCF: reaction energy +8 kJ/mol, barrier 390 kJ/mol
# C=CC(S)/C(C)=C\N
→ C=C[C@H](S)[C@@H](C)C=N: reaction energy +3 kJ/mol, barrier 168 kJ/mol